Isomers by computed energy, eV (gas phase, electronic energies; best shapes found)

CC1=C(C)P(Br)C(C)C1  0.00
CC1=C[C@H](C)P(Br)[C@H]1C  0.17 ± 0.03
CC/C=C(C)\C(C)=P\Br  1.02 ± 0.03
C/C=C/C(C)=C(/C)PBr  1.11 ± 0.03
CC1=C[C@H](C)[C@]1(C)PBr  1.46 ± 0.03

---

CCC(C)CC1=C(C)OC1  0.00
CCC(C)C=C=C(C)OC  0.34 ± 0.02
C=[O+][C-](C)/C=C\C(C)CC  1.73 ± 0.09

---

C/C(=C/N)C(=S)Cl  0.00
CC1=C(Cl)SNC1  0.58 ± 0.02
CC1(C(=S)Cl)CN1  1.02 ± 0.02
CC1CN=S=C1Cl  1.52 ± 0.02

---

C=C(C)CC(=O)/C(O)=C/C  0.00
C=C(C)CC(O)C(C)=C=O  0.63 ± 0.02
C=C(C)C[C@]1(O)C(=O)[C@@H]1C  1.54 ± 0.02
C=C1[C@]2(O)CC(C)(C)[C@]12O  1.87 ± 0.02
C=C(C)CC1(O)C(C)=C1O  2.02 ± 0.02
C=C(C)C/C(O)=C(\C)[C]O  2.14 ± 0.02

---

CC(N)C(=C=O)/C=N/P  0.00
CC1NC(O)=C1/C=N/P  0.33 ± 0.03
C[C@H]1N[C@H](NP)C1=C=O  0.65 ± 0.03

---

Cc1cc(S)c(C)[nH]1  0.00
CC1=CC(C)C(=S)N1  0.09 ± 0.03
CC1=CC(=S)C(C)N1  0.27 ± 0.03
CC1=NC(C)(S)C=C1  0.60 ± 0.03
CC1=C[C@H]2S[C@@]2(C)N1  0.67 ± 0.03
C=C1NC(C)=CC1S  0.92 ± 0.03

---

NOC1=NSC(F)N1  0.00
NOC(/N=C/F)=N/S  0.86 ± 0.02
NOC1=N[SH+]C(F)[N-]1  1.57 ± 0.03

---

C[C@H]1S[C@@H]2OC[C@H]1N2Br  0.00
C[C@H]1SN2[C@@H](Br)OC[C@H]12  0.07 ± 0.03
C=C[C@H]1CO[C@@H](S)N1Br  0.82 ± 0.03

---

C=C1C[C@@H](CF)[C@@](C)(F)C1=O  0.00
C[C@@H](CF)[C@]1(F)CCC1=C=O  1.13 ± 0.03
C#CC(=O)[C@](C)(F)[C@@H](C)CF  1.53 ± 0.03

---

C=C1[CH-][NH+]=CCC1  0.00
N=C[C@]12CC[C@H]1C2  0.06 ± 0.02
C1=[NH+][CH-]CC12CC2  0.99 ± 0.02
C1=C2CCC(C2)N1  1.07 ± 0.02